Calculated start, saddle point and product (gas phase, no zero-point energy; machine-learned potential, ±0.5 kcal/mol)

C=C(N)C(=S)NC → C/N=C(\[S-])C(C)=[NH2+] ([1,4] hydrogen shift)

15
reactant, positions in Å
C 0.951 -1.792 0.078
C 1.200 -0.485 -0.103
N 2.461 0.083 -0.114
C 0.084 0.493 -0.285
S 0.227 1.811 -1.274
N -1.023 0.211 0.405
C -2.223 1.016 0.337
H -0.053 -2.181 0.043
H 1.761 -2.499 0.201
H 2.484 0.951 -0.630
H 3.202 -0.547 -0.370
H -0.976 -0.550 1.060
H -2.001 2.045 0.614
H -2.619 1.020 -0.677
H -2.956 0.595 1.019

15
transition state, 36.3 kcal/mol above the reactant
C 0.677 -1.106 1.280
C 1.011 -0.665 -0.022
N 1.832 -1.203 -0.885
C 0.132 0.441 -0.524
S 0.592 1.408 -1.811
N -0.975 0.398 0.181
C -1.989 1.404 -0.015
H 0.809 -0.352 2.049
H 0.997 -2.098 1.573
H 2.504 -1.897 -0.619
H 1.858 -0.766 -1.804
H -0.576 -0.617 1.015
H -1.569 2.408 0.083
H -2.785 1.258 0.711
H -2.398 1.323 -1.025

15
product, +12.9 kcal/mol relative to the reactant
C 0.550 -1.420 1.255
C 0.836 -0.690 -0.003
N 1.860 -0.979 -0.728
C -0.019 0.420 -0.498
S 0.469 1.186 -1.949
N -1.036 0.625 0.285
C -1.923 1.691 -0.121
H 0.653 -0.729 2.089
H 1.217 -2.269 1.388
H 2.509 -1.709 -0.488
H 1.932 -0.368 -1.572
H -0.489 -1.738 1.250
H -1.371 2.630 -0.232
H -2.715 1.806 0.613
H -2.354 1.474 -1.103

Bond lengths, start to saddle to product (Å; atoms in order): N6–H12 1.01, 1.37, 2.61; C1–H12 2.50, 1.37, 1.09